Loss of methanethiol, calculated (gas phase, electronic energies; products apart; closed-shell steps only; from a machine-learned potential)

barrier, reaction energy in kcal/mol
CS[C@@H](C)[C@H](N)ON | C=CC(N)ON.CS | 79 ± 2 | +25 ± 1
CSSCSC(C)=O | CC(=O)SC=S.CS | 64 ± 1 | +26 ± 1
CS[C@@](N)(C=N)[C@@H](O)CO | CS.N=CC(=N)C(O)CO | 52 ± 1 | +17 ± 1
C=C(N)C(=O)C(O)C(=N)CS | C=C(N)C(=O)C(O)C#N.CS | 103 ± 1 | +14 ± 1
CCC(O)(NS)SC | CC/C(O)=N/S.CS | 45 ± 1 | +9 ± 1
CCC(O)(NS)SC | CCC(=O)NS.CS | 37 ± 1 | +1 ± 1